[1,3] hydrogen shift, calculated reaction energy and barrier (electronic energies, gas phase; closed-shell steps only)

reaction energy, barrier in kJ/mol
NCC(N)C1=NCNN=C1S | NCC(N)C1=NCNNC1=S | -25 ± 3 | 143 ± 3
CN/C(O)=C(/Cl)CN | C[NH2+]/C([O-])=C(/Cl)CN | +68 ± 2 | 161 ± 2
C=C(Cl)/N=C(/CC)N=O | C=C(Cl)[N-]/C(=C/C)[NH+]=O | +103 ± 9 | 213 ± 9
CN(C)CC/C=C(/O)Cl | CN(C)CCCC(=O)Cl | -84 ± 3 | 236 ± 3
C=CC(=C=C(C)F)CC | C=C/C(=C\C(=C)F)CC | -56 ± 3 | 283 ± 3
CCN1NCN=C1C | C=C1[N-]CN[NH+]1CC | +203 ± 2 | 312 ± 2